Substitution at carbon, calculated barrier and reaction energy (electronic energies, gas phase; relative to the pair in contact; products in contact; from a machine-learned potential, ±0.8 kcal/mol)

(barrier, reaction energy; kcal/mol)
O=N[O-].O=P(O)(O)OCOC(F)(F)F>>O=NOC(F)(F)OCOP(=O)(O)O.[F-]  45  23
C=[O+]C.COP(=O)(O)O>>C=O.C[O+](C)P(=O)(O)O  55  8
C=[O+]C.O=C(O)COP(=O)(O)O>>C=O.CO[P+](O)(O)OCC(=O)O  9  -12
COP(=O)(O)O.[F-]>>CF.O=P([O-])(O)O  4  -32